Computed reactions, easiest found (gas phase, no zero-point energy; reactants and products apart; closed-shell steps only)

{
 "reactant": "CC(NC(=O)Cl)C1=CN1",
 "reactions_kcal_mol": [
  {
   "product": "CC(N=C=O)C1=CN1.Cl",
   "reaction_energy": 15.9,
   "barrier": 37.6,
   "error": 0.6,
   "type": "loss of hydrogen chloride"
  },
  {
   "product": "C[C@H]1N[C@](O)(Cl)[C@H]2N=C12",
   "reaction_energy": 0.4,
   "barrier": 39.0,
   "error": 0.7
  },
  {
   "product": "C.O=C(Cl)/N=C\\C1=CN1",
   "reaction_energy": 27.3,
   "barrier": 104.8,
   "error": 0.6,
   "type": "loss of methane"
  }
 ]
}

* * *

{
 "reactant": "C=CNP.SCCCCS",
 "reactions_kcal_mol": [
  {
   "product": "C/C=N/P.SCCCCS",
   "reaction_energy": 0.9,
   "barrier": 28.9,
   "error": 0.7
  },
  {
   "product": "CC(NP)SCCCCS",
   "reaction_energy": -18.6,
   "barrier": 32.4,
   "error": 0.7,
   "type": "addition"
  }
 ]
}

* * *

{
 "reactant": "CSC(N)C=S.NB1C/C1=C\\S",
 "reactions_kcal_mol": [
  {
   "product": "CSC(C=S)[NH2+][B-]1(N)C/C1=C\\S",
   "reaction_energy": -15.3,
   "barrier": 0.3,
   "error": 0.8,
   "type": "addition"
  },
  {
   "product": "C=C=CS.CS[C@H](N)[C@H]1SB1N",
   "reaction_energy": -21.9,
   "barrier": 13.0,
   "error": 0.8
  },
  {
   "product": "CS[C@H](N)CS[C@@]1(C=S)CB1N",
   "reaction_energy": -36.5,
   "barrier": 18.1,
   "error": 0.8,
   "type": "addition"
  },
  {
   "product": "CS[C@H](N)CS[C@@H](S)C1=CB1N",
   "reaction_energy": -28.5,
   "barrier": 20.5,
   "error": 0.9,
   "type": "addition"
  },
  {
   "product": "CS[C@H](C=S)N[C@@H](S)[C@@H]1CB1N",
   "reaction_energy": -22.8,
   "barrier": 46.5,
   "error": 0.9,
   "type": "addition"
  }
 ]
}

* * *

{
 "reactant": "OCCC1=CC(Oc2ccccc2)C1",
 "reactions_kcal_mol": [
  {
   "product": "C=C1CC(Oc2ccccc2)C1.C=O",
   "reaction_energy": 18.8,
   "barrier": 45.4,
   "error": 0.6,
   "type": "loss of formaldehyde"
  },
  {
   "product": "C=O.CC1=CC(Oc2ccccc2)C1",
   "reaction_energy": 18.8,
   "barrier": 93.2,
   "error": 0.6,
   "type": "loss of formaldehyde"
  }
 ]
}

* * *

{
 "reactant": "CCB/C(C)=C/CN",
 "reactions_kcal_mol": [
  {
   "product": "CC/[BH-]=C(/C)CC=[NH2+]",
   "reaction_energy": 49.3,
   "barrier": 50.8,
   "error": 2.1,
   "type": "[1,2] hydrogen shift"
  },
  {
   "product": "C=CC1(C)[NH2+][BH-]1CC",
   "reaction_energy": -6.9,
   "barrier": 59.0,
   "error": 0.6
  },
  {
   "product": "CCB/C(C)=[C-]/C[NH3+]",
   "reaction_energy": 69.4,
   "barrier": 69.8,
   "error": 0.6,
   "type": "[1,3] hydrogen shift"
  }
 ]
}

* * *

{
 "reactant": "CC1OCN/C(=N\\C=O)O1",
 "reactions_kcal_mol": [
  {
   "product": "CC1OCN=C(/N=C\\O)O1",
   "reaction_energy": 2.4,
   "barrier": 5.3,
   "error": 0.7,
   "type": "[1,5] hydrogen shift"
  },
  {
   "product": "CC1OCO/C=N\\C(=N)O1",
   "reaction_energy": 21.9,
   "barrier": 68.6,
   "error": 0.7,
   "type": "[1,5] shift of a group"
  },
  {
   "product": "C[C@H]1O[C@@H]2N[C@]2(/N=C\\O)O1",
   "reaction_energy": 33.5,
   "barrier": 69.0,
   "error": 0.7
  }
 ]
}

* * *

{
 "reactant": "N/C(F)=C1/N=C(F)CC=C1Cl",
 "reactions_kcal_mol": [
  {
   "product": "F.N=C=C1N=C(F)CC=C1Cl",
   "reaction_energy": 21.1,
   "barrier": 63.3,
   "error": 0.8,
   "type": "loss of hydrogen fluoride"
  }
 ]
}

* * *

{
 "reactant": "CC(=O)C1(C)COC1=O",
 "reactions_kcal_mol": [
  {
   "product": "C=C(C)C(C)=O.O=C=O",
   "reaction_energy": -15.9,
   "barrier": 39.4,
   "error": 0.4,
   "type": "retro-[2+2] cycloaddition"
  },
  {
   "product": "C=O.CC(=O)C(C)=C=O",
   "reaction_energy": 30.0,
   "barrier": 59.8,
   "error": 0.4,
   "type": "retro-[2+2] cycloaddition"
  },
  {
   "product": "C=C=O.CC1=C(O)OC1",
   "reaction_energy": 61.1,
   "barrier": 68.3,
   "error": 0.4,
   "type": "loss of ketene"
  },
  {
   "product": "CC(=O)OCC(C)=C=O",
   "reaction_energy": 6.2,
   "barrier": 69.7,
   "error": 0.4
  },
  {
   "product": "C=C(O)C1(C)COC1=O",
   "reaction_energy": 11.2,
   "barrier": 70.3,
   "error": 0.4,
   "type": "[1,3] hydrogen shift"
  },
  {
   "product": "CC(=O)C1(C)CO1.[C-]#[O+]",
   "reaction_energy": 26.1,
   "barrier": 89.4,
   "error": 0.4,
   "type": "loss of carbon monoxide"
  }
 ]
}